Easiest reactions found, calculated (electronic energies, gas phase; products apart; closed-shell steps only; ±0.018 eV)

CC(O)C(F)F

| product | reaction energy (eV) | barrier (eV) |
|---|---|---|
| C[C@H]1O[C@@H]1F.F | 1.21 | 3.09 |
| C/C(O)=C\F.F | 0.94 | 3.21 |
| C/C(O)=C/F.F | 0.77 | 3.22 |
| C=CC(F)F.O | 0.75 | 3.23 |
| CC(F)C=O.F | 0.54 | 3.40 |
| CC=C(F)F.O | 0.83 | 3.71 |
| CC(=O)C(F)F.[H][H] | 1.20 | 4.09 |
| CCC(O)(F)F | -0.63 | 4.94 |